Calculated reactions (gas phase, electronic energies; closed-shell steps only; machine-learned potential)

reaction, barrier (kJ/mol)
OC1CCC(F)=CO1>>O=CCCC(F)C=O  178 ± 2
OC1CCC(F)=CO1>>O=CCC/C(F)=C\O  196 ± 2
OC1CCC(F)=CO1>>F[C@@]12CC[C@@H](OC1)O2  296 ± 2
OC1CCC(F)=CO1>>O/C=C/C/C(F)=C\O  299 ± 2
OC1CCC(F)=CO1>>FC1=COC=CC1.O  305 ± 2
OC1CCC(F)=CO1>>O=CC(F)C/C=C/O  308 ± 2
OC1CCC(F)=CO1>>CC/C(F)=C\OC=O  368 ± 2
CCCC1(N)CO1>>CCCC(=N)CO  124 ± 2
CCCC1(N)CO1>>CC/C=C(/N)CO  171 ± 2
CCCC1(N)CO1>>CCCC(=N)OC  263 ± 9
CCCC1(N)CO1>>CCCC(=O)CN  266 ± 2
CCCC1(N)CO1>>C=C(N)COCC  357 ± 2
C=CC([SiH2]OCC)C(=C)C>>CCO[SiH2]C1(C)C=CCC1  274 ± 9
C=CC([SiH2]OCC)C(=C)C>>CCO[SiH2]C1=CCCC1C  276 ± 3
C=CC([SiH2]OCC)C(=C)C>>C#C.CCO[SiH2]C=C(C)C  285 ± 3
C=CC([SiH2]OCC)C(=C)C>>C=C1CCCC1[SiH2]OCC  294 ± 9
C=CC([SiH2]OCC)C(=C)C>>C=CC([SiH]=O)C(=C)C.CC  360 ± 3
C=CC(Br)(CC)C(=C)C>>Br.C=C/C(=C/C)C(=C)C  180 ± 3
C=CC(Br)(CC)C(=C)C>>CCC1=C(C)CCC1Br  185 ± 3
C=CC(Br)(CC)C(=C)C>>Br.C=C=C(CC)C(=C)C  205 ± 9
C=CC(Br)(CC)C(=C)C>>C=C.C=C(C)/C(Br)=C/C  250 ± 3
C=CC(Br)(CC)C(=C)C>>C=C.C=C(C)/C(Br)=C\C  260 ± 3
C=CC(Br)(CC)C(=C)C>>C#CC.C/C=C(\Br)CC  299 ± 3